Lowest calculated barriers found (gas phase, no zero-point energy; relative to the pair in contact; products in contact)

reaction, barrier, reaction energy (kJ/mol)
C=[NH2+].CP(C)C=C=O>>C=N.CP(C)CC#[O+],27 ± 2,12 ± 2
C=[O+]C.O=C=CCO>>C=O.C[OH+]CC=C=O,45 ± 1,-35 ± 1
C=C=O.C=[O+]C>>C=COC[O+]=C,113 ± 1,-3 ± 1
C=C=O.C=[O+]C>>C=C1OC[O+]1C,119 ± 1,63 ± 1
C=C=O.C=[O+]C>>C#COC[OH+]C,170 ± 1,130 ± 1
C=C=O.C=[O+]C>>C=O.CCC#[O+],192 ± 1,-129 ± 1
C=C=O.C=[O+]C>>COCCC#[O+],209 ± 1,-113 ± 1
C=C=O.C=[O+]C>>C=C=[O+]C.C=O,213 ± 1,81 ± 1
C=C=O.C=[O+]C>>C[O+]1C=COC1,215 ± 1,-4 ± 1
C=[O+]C.N#CC=C=O>>C=O.C[N+]#CC=C=O,55 ± 2,-59 ± 2
C=[O+]C.N#CC=C=O>>C/[O+]=C/C(=O)C=C=N,215 ± 2,11 ± 3
C=[O+]C.N#CC=C=O>>C=O.C[O+]=C=CC#N,279 ± 3,146 ± 2
C=[O+]C.N#CC=C=O>>C=[O+]CC(=O)CC#N,299 ± 2,-32 ± 2
C=[O+]C.O=C=CB(O)O>>C=O.C[OH+]B(O)C=C=O,229 ± 3,-12 ± 3
C=[O+]C.O=C=CB(O)O>>C=O.C[O+]=C=CB(O)O,237 ± 3,104 ± 3
C=[O+]C.CSC=C=O>>C=[S+]/C=C/OCOC,99 ± 2,-64 ± 2
C=[O+]C.CSC=C=O>>C=[O+]CO/C=C\SC,106 ± 2,-8 ± 2
C=[O+]C.CSC=C=O>>COC/[O+]=C(/C)C=S,245 ± 9,-89 ± 2
C=[O+]C.CC(=O)C=C=O>>C/[O+]=C(\C)C=C=O.C=O,38 ± 2,-76 ± 2
C=[O+]C.CC(=O)C=C=O>>C=O.C[O+]=C=CC(C)=O,137 ± 2,97 ± 2
C=[O+]C.CC(=O)C=C=O>>COCOC#CC(C)=[OH+],217 ± 2,32 ± 2
C=[O+]C.O=C=COC(F)(F)F>>C=[O+]/C(=C/OC(F)(F)F)OC,223 ± 3,-39 ± 3